Calculated relative energies of isomers, kcal/mol (gas phase, electronic energies; best shapes found; from a machine-learned potential, ±0.7 kcal/mol)

isomer,energy
CSC1=CC(Cl)OC1,0
CSC(C=O)/C=C\Cl,6
CSC(/C=C\Cl)=C\O,8
CS[C@H]1[C@@H]2O[C@H](Cl)[C@@H]21,36

isomer,energy
CS(=O)C(C=O)/C=C/C(F)F,0
CS(=O)C(/C=C/C(F)F)=C/O,1
C[S+](O)C(/C=C/C(F)F)=C/[O-],10
[CH2-][S+](O)C(C=O)/C=C/C(F)F,28